Loss of hydrogen chloride, calculated barrier and reaction energy (electronic energies, gas phase; products apart; closed-shell steps only; machine-learned potential)

barrier, reaction energy in kcal/mol
COC(Cl)C=O>>COC=C=O.Cl  58.3 ± 2.0  +29.2 ± 0.4
CCC#CC/N=C\Cl>>Cl.[C-]#[N+]CC#CCC  39.0 ± 0.6  +19.1 ± 0.6
C/C(Cl)=N/C(C)(O)CO>>CC1=NC(C)(O)CO1.Cl  27.0 ± 0.6  -4.5 ± 0.6
C=C(Cl)CNCS>>C=C=CNCS.Cl  74.0 ± 0.5  +29.5 ± 0.5
CC=C=N/C=C/P(C)Cl>>C=P/C=C/N=C=CC.Cl  60.5 ± 0.6  +38.5 ± 0.7
O[C@H](CF)[C@@]1(Cl)CN1>>Cl.OC(CF)C1=NC1  39.4 ± 0.6  +25.9 ± 0.6
C=C(C)[C@](N)(S)[C@](C)(F)Cl>>C=C(C)C(C)(F)C(N)=S.Cl  52.9 ± 0.7  -5.2 ± 0.7
C=C(Cl)CNCS>>C#CCNCS.Cl  73.3 ± 0.5  +32.8 ± 0.5
C[C@H](NO)N(C)O[C@H](S)CCl>>C=C(S)ON(C)C(C)NO.Cl  64.2 ± 0.8  +16.0 ± 0.8
CCOC(C)(Cl)/N=C\P>>CCO/C(C)=N\C=P.Cl  21.0 ± 0.6  +7.7 ± 0.6